Calculated reaction path (gas phase, electronic energies; machine-learned potential, ±0.6 kcal/mol)

C=C(F)/N=C(/C)CC → C/C=C(C)/N=C(\C)F ([1,5] hydrogen shift)

Start (Å)
C -0.9 -2.6 0.2
C -0.5 -1.9 -0.9
F -1.0 -2.2 -2.1
N 0.6 -1.1 -1.0
C 0.6 0.0 -0.3
C 1.9 0.9 -0.4
C -0.4 0.5 0.7
C -0.7 2.0 0.5
H -0.4 -2.5 1.2
H -1.7 -3.4 0.1
H 2.6 0.3 -1.0
H 1.6 1.8 -0.9
H 2.3 1.1 0.6
H -0.1 0.3 1.7
H -1.3 -0.1 0.6
H 0.1 2.6 0.7
H -1.6 2.3 1.2
H -1.0 2.2 -0.5

Saddle point (Å), 35.4 kcal/mol above the start
C -1.3 -1.9 0.1
C -0.2 -2.0 -0.8
F -0.4 -2.9 -1.7
N 0.8 -1.2 -0.9
C 0.8 0.0 -0.3
C 1.5 1.1 -1.0
C -0.1 0.3 0.8
C -0.3 1.8 1.1
H -1.1 -2.0 1.2
H -2.2 -2.4 -0.2
H 2.2 0.6 -1.7
H 0.9 1.7 -1.6
H 2.1 1.7 -0.3
H -0.0 -0.3 1.6
H -1.2 -0.5 0.3
H 0.6 2.2 1.6
H -1.2 1.8 1.8
H -0.6 2.4 0.3

Product (Å), -7.9 kcal/mol from the start
C -1.7 -1.7 -0.2
C -0.3 -1.9 -0.7
F -0.2 -3.2 -1.1
N 0.7 -1.2 -0.7
C 0.7 0.1 -0.3
C 0.8 1.1 -1.4
C 0.6 0.4 1.1
C 0.6 1.8 1.7
H -1.9 -2.3 0.6
H -2.4 -2.0 -1.0
H 1.6 0.8 -2.0
H -0.1 1.1 -2.0
H 0.9 2.1 -1.0
H 0.6 -0.4 1.7
H -1.8 -0.6 -0.0
H 1.5 1.9 2.3
H -0.2 1.9 2.3
H 0.7 2.6 0.9

Changing bonds at start, saddle and product (Å; atoms numbered as listed): C7-H15 1.09, 1.39, 2.85; C1-H15 2.63, 1.45, 1.08